Calculated reaction path (electronic energies, gas phase; from a machine-learned potential, ±7 kJ/mol)

COP(=O)(Cc1ccccc1)OC → COP(=O)(OC)[C@@H]1[C@@H]2C=CC=C[C@@H]21

26
reactant, positions in Å
C 1.3 -0.6 0.5
P -0.1 -1.7 0.5
O -0.9 -1.8 1.7
O 0.5 -3.1 0.1
C 1.0 -3.5 -1.2
O -0.9 -1.4 -0.9
C -2.1 -0.5 -0.8
C 0.8 0.8 0.6
C 0.1 1.3 1.7
C -0.4 2.6 1.7
C -0.3 3.4 0.6
C 0.4 3.0 -0.5
C 0.9 1.7 -0.6
H 1.9 -0.7 -0.3
H 1.8 -0.8 1.4
H 1.7 -2.8 -1.5
H 0.2 -3.5 -1.9
H 1.4 -4.5 -1.1
H -1.7 0.5 -1.0
H -2.5 -0.6 0.2
H -2.7 -0.9 -1.6
H -0.0 0.7 2.5
H -0.9 3.0 2.6
H -0.7 4.5 0.6
H 0.5 3.6 -1.4
H 1.4 1.3 -1.4

26
transition state, 361 kJ/mol above the reactant
C 0.7 -0.5 -0.2
P -0.4 -1.8 0.4
O -1.1 -1.5 1.6
O 0.4 -3.1 0.5
C 1.0 -3.7 -0.7
O -1.3 -2.0 -0.9
C -2.2 -1.0 -1.2
C 0.9 0.9 0.4
C 0.1 1.3 1.6
C -0.2 2.6 1.9
C 0.1 3.6 1.0
C 0.8 3.3 -0.2
C 1.1 2.0 -0.5
H 1.3 -0.7 -1.0
H 1.9 0.7 0.8
H 1.8 -3.1 -1.1
H 0.2 -3.9 -1.5
H 1.4 -4.7 -0.4
H -1.7 -0.1 -1.5
H -2.9 -0.8 -0.4
H -2.8 -1.4 -2.1
H -0.2 0.5 2.3
H -0.7 2.9 2.8
H -0.1 4.6 1.2
H 1.0 4.1 -1.0
H 1.6 1.8 -1.5

26
product, 178 kJ/mol relative to the reactant
C 1.1 -0.4 0.1
P -0.5 -1.0 0.0
O -1.4 -0.7 1.1
O -0.2 -2.6 -0.1
C 0.2 -3.2 -1.3
O -1.0 -0.7 -1.4
C -2.2 0.1 -1.6
C 1.8 0.4 1.2
C 1.0 0.9 2.4
C 0.0 1.8 2.3
C -0.3 2.4 1.0
C 0.4 2.1 -0.1
C 1.5 1.1 -0.1
H 1.9 -1.0 -0.4
H 2.8 0.2 1.4
H 1.0 -2.6 -1.7
H -0.6 -3.3 -2.0
H 0.6 -4.2 -1.0
H -1.9 1.2 -1.8
H -2.8 0.1 -0.7
H -2.8 -0.3 -2.4
H 1.3 0.5 3.3
H -0.5 2.1 3.1
H -1.1 3.1 1.0
H 0.2 2.7 -1.0
H 2.3 1.3 -0.8

Bond lengths, start to saddle to product (Å; atoms in order): C1-H15 1.09, 1.96, 2.18; C1-C13 2.52, 2.53, 1.52; C8-H15 2.16, 1.12, 1.08